Computed barriers and reaction energies (gas phase, electronic energies; reactants and products apart; closed-shell steps only; machine-learned potential)

Cl[P:1]1[O:2][O:3]1.FC1=CC=[N:4]C1 → FC1=CC=[N+:4]([P:1](Cl)(=[O:2])[O-:3])C1 (two become one): broken O2–O3; formed P1–N4; activation energy 0.17 ± 0.09 eV; ΔE -5.08 ± 0.03 eV

PC[C:1]1([Cl:2])COC[NH:3]1 → PC[C:1]1=[N:3]COC1.[ClH:2] (loss of hydrogen chloride): broken C1–Cl2, N3–H4; formed Cl2–H4; activation energy 0.71 ± 0.02 eV; ΔE 0.37 ± 0.02 eV

P[CH2:1][C:2]1([Cl:3])COCN1 → P/[CH:1]=[C:2]1/COCN1.[ClH:3] (loss of hydrogen chloride): broken C1–H4, C2–Cl3; formed Cl3–H4; activation energy 0.87 ± 0.02 eV; ΔE 0.73 ± 0.02 eV

PC[C:1]1([Cl:2])NCO[CH2:3]1 → PC[C:1]1=[CH:3]OCN1.[ClH:2] (loss of hydrogen chloride): broken C1–Cl2, C3–H4; formed Cl2–H4; activation energy 1.21 ± 0.03 eV; ΔE 0.79 ± 0.02 eV

PC[C:1]1([Cl:2])CO[CH2:3][NH:4]1 → PC[C:1](CO[CH2:3][Cl:2])=[NH:4] (rearrangement): broken C1–Cl2, C3–N4; formed Cl2–C3; activation energy 2.45 ± 0.03 eV; ΔE 0.41 ± 0.02 eV

PCC1(Cl)C[O:1][CH2:2][NH:3]1 → PCC(Cl)(C[OH:1])[N:3]=[CH2:2] (rearrangement): broken O1–C2, N3–H4; formed O1–H4; activation energy 2.86 ± 0.02 eV; ΔE 0.27 ± 0.02 eV

P[CH2:1][C:2]1([Cl:3])COC[NH:4]1 → P/[CH:1]=[C:2]1\COC[NH:4]1.[ClH:3] (loss of hydrogen chloride): broken C1–H5, C2–Cl3, N4–H6; formed Cl3–H6, N4–H5; activation energy 2.88 ± 0.02 eV; ΔE 0.72 ± 0.02 eV

COC1=C=[C:1](OC)[CH:4]=[N:3][NH:2]1 → COC(C#[C:1]OC)=[NH:2].[N:3]#[CH:4] (retro-[4+2] cycloaddition): broken C1–C4, N2–N3; activation energy 2.31 ± 0.03 eV; ΔE 0.71 ± 0.03 eV

COC1=[C:3]=C([O:2][CH3:1])C=NN1 → COc1[nH]ncc(=[O:2])[c:3]1[CH3:1] ([1,3] shift of a group): broken C1–O2; formed C1–C3; activation energy 2.33 ± 0.03 eV; ΔE -1.96 ± 0.03 eV

COC1=C=[C:1](OC)[NH:2]N=C1 → CO/C(C#[C:1]OC)=C/N=[NH:2] (ring opening): broken C1–N2; activation energy 2.36 ± 0.03 eV; ΔE 1.73 ± 0.03 eV

COC1=C=C([O:1]C)[NH:2]N=C1 → COC1=C=C([OH+:1]C)[N-:2]N=C1 ([1,3] hydrogen shift): broken N2–H3; formed O1–H3; activation energy 2.62 ± 0.03 eV; ΔE 1.90 ± 0.03 eV

COC1=C=[C:3]([O:2][CH3:1])C=NN1 → COC1=C=[CH:3]C=NN1.[CH2:1]=[O:2] (loss of formaldehyde): broken C1–H4, O2–C3; formed C3–H4; activation energy 4.12 ± 0.04 eV; ΔE 1.07 ± 0.03 eV

COC1=C=[C:1]([O:2][CH3:3])NN=C1 → COC1=C=[CH:1]NN=C1.[O:2]=[CH2:3] (loss of formaldehyde): broken C1–O2, C3–H4; formed C1–H4; activation energy 4.44 ± 0.04 eV; ΔE 1.09 ± 0.03 eV

CO[C@H:1]1[CH:2]=C[N:3]2C[C@H:4]12 → CO[C:1]1=[CH:4]C[N:3]=C[CH2:2]1 (rearrangement): broken C1–H5, N3–C4; formed C2–H5; activation energy 2.00 ± 0.03 eV; ΔE -1.08 ± 0.02 eV

C#C[C@@H:1]1CC(=[CH2:2])[C@@H:3](C)[S:4]1 → C#C[C:1](C/C([CH3:2])=[CH:3]/C)=[S:4] (rearrangement): broken C1–H5, C3–S4; formed C2–H5; activation energy 3.08 ± 0.09 eV; ΔE 0.52 ± 0.03 eV

C#C[C@@H]1CC(=C)[C@@H:1]([CH3:2])[S:3]1 → C#CC(CC(=C)[CH:1]=[CH2:2])[SH:3] (rearrangement): broken C1–S3, C2–H4; formed S3–H4; activation energy 3.16 ± 0.03 eV; ΔE 0.73 ± 0.03 eV

CO[C@@H]1[C@H:2]([NH:1]C)[CH2:3]1 → COC(/[CH:2]=[N:1]/C)[CH3:3] (rearrangement): broken N1–H4, C2–C3; formed C3–H4; activation energy 2.27 ± 0.02 eV; ΔE -0.78 ± 0.02 eV

CN[C@@H:1]1[CH2:2][C@@H:3]1OC → CN/[CH:1]=[C:3](\OC)[CH3:2] (rearrangement): broken C1–C2, C3–H4; formed C2–H4; activation energy 2.86 ± 0.02 eV; ΔE -0.63 ± 0.02 eV

CN[C@@H:1]1[CH2:2][C@@H:3]1OC → CN/[C:1]([CH3:2])=[CH:3]\OC (rearrangement): broken C1–H4, C2–C3; formed C2–H4; activation energy 2.94 ± 0.02 eV; ΔE -0.65 ± 0.02 eV